Calculated reactions, lowest barriers found (electronic energies, gas phase; products apart; closed-shell steps only; from a machine-learned potential)

{
  "reactant": "OC(=S)OCS",
  "reactions_kcal_mol": [
    {
      "product": "C=S.O=C(O)S",
      "barrier": 28.1,
      "reaction_energy": 12.6,
      "error": 0.4
    },
    {
      "product": "O=C(S)OCS",
      "barrier": 31.9,
      "reaction_energy": -4.9,
      "error": 0.4,
      "type": "[1,3] hydrogen shift"
    },
    {
      "product": "O=C=S.OCS",
      "barrier": 45.9,
      "reaction_energy": -6.0,
      "error": 0.4
    },
    {
      "product": "O=C(O)SCS",
      "barrier": 46.0,
      "reaction_energy": -14.3,
      "error": 0.4,
      "type": "[1,3] shift of a group"
    },
    {
      "product": "C=S.OC(O)=S",
      "barrier": 55.4,
      "reaction_energy": 17.7,
      "error": 0.4
    }
  ]
}

{
  "reactant": "C[C@]12CC=C[C@H]1[C@@]2([SiH3])CP",
  "reactions_kcal_mol": [
    {
      "product": "C[C@]12C[C@@H]3C[C@H]1[C@@]2([SiH3])CP3",
      "barrier": 50.7,
      "reaction_energy": -21.8,
      "error": 0.7
    }
  ]
}

{
  "reactant": "CCC[C@]1(C)O[C@@H]1CN",
  "reactions_kcal_mol": [
    {
      "product": "C=C(CCC)C(O)CN",
      "barrier": 59.7,
      "reaction_energy": -7.8,
      "error": 0.6
    },
    {
      "product": "CCCC(C)C(=O)CN",
      "barrier": 60.0,
      "reaction_energy": -22.4,
      "error": 2.1
    }
  ]
}

{
  "reactant": "CC[C@H]1CN2CP[C@@H](C2)S1",
  "reactions_kcal_mol": [
    {
      "product": "CCC(S)CN1CC=PC1",
      "barrier": 61.8,
      "reaction_energy": 17.3,
      "error": 0.7
    },
    {
      "product": "CCC(S)CN1C=CPC1",
      "barrier": 74.3,
      "reaction_energy": 11.5,
      "error": 2.1
    },
    {
      "product": "CCC1C[NH+]2[CH-]C(PC2)S1",
      "barrier": 83.1,
      "reaction_energy": 54.6,
      "error": 0.7,
      "type": "[1,2] hydrogen shift"
    }
  ]
}